Computed reactions and their energies (electronic energies, gas phase; reactants and products apart; closed-shell steps only; machine-learned potential, ±0.6 kcal/mol)

N[C:3](C[CH:2]=[CH2:1])=[C:4]=O>>N[C@@:3]12C[C@@H:2]1[CH2:1][C:4]2=O
formed C1-C4, C2-C3
energy change -4 kcal/mol

N[C:3](=C=[O:4])[CH2:2]C=[CH2:1]>>N[C:3]#C[O:4][CH2:1]C=[CH2:2]
broken C2-C3; formed C1-O4
energy change +39 kcal/mol

O=[C:4]=C(C[CH:2]=[CH2:1])[NH2:3]>>O=[C:4]1C(=[NH:3])C[CH2:2][CH2:1]1
broken N3-H5; formed C1-C4, C2-H5
energy change -33 kcal/mol

CC#C[C:1](Cc1ccc(F)cc1)([OH:2])[OH:3]>>CC#C[C:1](Cc1ccc(F)cc1)=[O:2].[OH2:3]
broken C1-O3, O2-H4; formed O3-H4
energy change +8 kcal/mol

CC#[C:3][C:1](O)(Cc1ccc(F)cc1)[OH:2]>>CC#[CH:3].O[C:1](Cc1ccc(F)cc1)=[O:2]
broken C1-C3, O2-H4; formed C3-H4
energy change 0 kcal/mol

CC1(O)[CH:3]=C[NH:4]1.N1=C([CH:2]=[O:1])OO1>>C[C@]1(O)[C@H:3]([C@@H:2](C2=NOO2)[OH:1])C=[N:4]1
broken N4-H5; formed O1-H5, C2-C3
energy change -25 kcal/mol

C[C:1](C)([OH:2])[NH:3]N>>C[C:1](C)=[O:2].N[NH2:3]
broken C1-N3, O2-H4; formed N3-H4
energy change +12 kcal/mol

C[C:2](O)(N[NH2:3])[CH3:1]>>C/[C:2](O)=[NH+]/[NH-:3].[CH4:1]
broken C1-C2, N3-H4; formed C1-H4
energy change +27 kcal/mol

C[C:1](O)([CH3:2])[NH:3]N>>C[C:1](O)=[CH2:2].N[NH2:3]
broken C1-N3, C2-H4; formed N3-H4
energy change +23 kcal/mol

C[C:2](NN)([CH3:1])[OH:3]>>C[C:2](NN)=[O:3].[CH4:1]
broken C1-C2, O3-H4; formed C1-H4
energy change -6 kcal/mol

BrCO[CH:2]([CH3:1])[O:3]C=[NH:4]>>BrCO[CH:2]=[CH2:1].C(=[O:3])[NH2:4]
broken C1-H5, C2-O3; formed N4-H5
energy change +11 kcal/mol

C[CH:1](OC=N)[O:2][CH2:3][Br:4]>>C[CH:1](OC=N)[Br:4].[O:2]=[CH2:3]
broken C1-O2, C3-Br4; formed C1-Br4
energy change +18 kcal/mol

C[CH:1](OCBr)[O:2]C=[NH:3]>>C[CH:1](OCBr)[NH:3]C=[O:2]
broken C1-O2; formed C1-N3
energy change -12 kcal/mol

CC(OCBr)[O:1][CH:2]=[NH:3]>>CC(OCBr)[OH:1].[CH:2]#[N:3]
broken O1-C2, N3-H4; formed O1-H4
energy change +10 kcal/mol

C[CH:1](OC=N)[O:2][CH2:3]Br>>Br[CH3:3].C[C:1](OC=N)=[O:2]
broken C1-H4, O2-C3; formed C3-H4
energy change -5 kcal/mol

CSC(=C=N[CH:3]=[CH2:4])[CH:2](O)C#[CH:1]>>CSC1=C=N[CH:3]([CH3:4])[CH:1]=C=[C:2]1O
broken C2-H5; formed C1-C3, C4-H5
energy change +1 kcal/mol

C=CN=C=C(SC)C([C:2]#[CH:1])[OH:3]>>C=CN=C=C(SC)C1[C:2](=[CH2:1])[O:3]1
broken O3-H4; formed C1-H4, C2-O3
energy change +1 kcal/mol